[R]C(=S)CC#CC ([1,3] hydrogen shift): computed barriers for 6 substituents R (gas phase, electronic energies; closed-shell steps only; lowest routes found; ±0.6 kcal/mol)

R = trifluoromethoxy: CC#CCC(=S)OC(F)(F)F → CC#C/C=C(/S)OC(F)(F)F

| R | barrier relative to R = H (kcal/mol) | reaction energy (kcal/mol) |
|---|---|---|
| acetoxy | 0 | 2 |
| H | 0 | -3 |
| hydroxy | 1 | 8 |
| trifluoromethyl | 1 | -2 |
| trifluoromethoxy | 1 | 7 |
| fluoro | 3 | 6 |
(R = H: 55 kcal/mol)